Easiest reactions found, calculated (electronic energies, gas phase; reactants and products apart; closed-shell steps only; from a machine-learned potential)

From SC#CCC#CC1CC1
  S=C=C1C/C1=C\C1CC1   activation energy 32.0 ± 0.6 kcal/mol; reaction energy -5.5 ± 0.7 kcal/mol
  S=C=CCC#CC1CC1   activation energy 45.8 ± 0.6 kcal/mol; reaction energy -13.6 ± 0.6 kcal/mol
  S/C=C1\CC1=C=C1CC1   activation energy 57.4 ± 0.6 kcal/mol; reaction energy 17.8 ± 0.6 kcal/mol
  CCC=C=C=CC#CS   activation energy 77.1 ± 0.6 kcal/mol; reaction energy -3.5 ± 0.6 kcal/mol
  SC#CC/C=C1/[C@@H]2C[C@H]12   activation energy 89.7 ± 2.1 kcal/mol; reaction energy 12.0 ± 0.6 kcal/mol

---

From Br.C=C/C=C/CCl
  ClCC/C=C\CBr   activation energy 24.4 ± 0.5 kcal/mol; reaction energy -16.8 ± 0.5 kcal/mol  (addition)
  C/C=C/C(Br)CCl   activation energy 29.4 ± 0.5 kcal/mol; reaction energy -19.6 ± 0.5 kcal/mol  (addition)
  CC(Br)/C=C/CCl   activation energy 30.0 ± 0.6 kcal/mol; reaction energy -19.2 ± 0.5 kcal/mol  (addition)
  ClCC/C=C/CBr   activation energy 36.3 ± 0.5 kcal/mol; reaction energy -17.7 ± 0.5 kcal/mol  (addition)
  C=CCC(Br)CCl   activation energy 36.5 ± 0.5 kcal/mol; reaction energy -17.9 ± 0.5 kcal/mol  (addition)
  ClC/C=C/CCBr   activation energy 39.8 ± 0.5 kcal/mol; reaction energy -17.1 ± 0.5 kcal/mol  (addition)

---

From C=CC1=NOC(=O)ONC1
  C=C/C(C=N)=N/OC(=O)O   activation energy 44.4 ± 0.8 kcal/mol; reaction energy -43.3 ± 0.7 kcal/mol
  C=C/C(=C/NOC=O)N=O   activation energy 59.2 ± 0.7 kcal/mol; reaction energy 16.0 ± 0.7 kcal/mol
  C=C/C(=C/N)N=O.O=C=O   activation energy 64.9 ± 0.7 kcal/mol; reaction energy -45.5 ± 0.7 kcal/mol  (loss of carbon dioxide)
  C=C=C1CNOC(=O)ON1   activation energy 71.7 ± 0.7 kcal/mol; reaction energy 23.5 ± 0.7 kcal/mol  ([1,3] hydrogen shift)

---

From C=P.COc1ccc(/C=C/CCl)cc1
  COC1=C[C@H]2PC[C@@H](CCl)C=C2C=C1   activation energy 15.8 ± 1.0 kcal/mol; reaction energy -17.9 ± 1.0 kcal/mol  (cycloaddition)
  CO[C@@]12C=C[C@@](/C=C/CCl)(C=C1)PC2   activation energy 20.0 ± 1.0 kcal/mol; reaction energy -1.3 ± 1.0 kcal/mol  ([4+2] cycloaddition)
  C=PC1CC(/C=C/CCl)=CC=C1OC   activation energy 52.2 ± 2.2 kcal/mol; reaction energy 1.5 ± 1.0 kcal/mol  (addition)

---

From CNC(C)/C(Br)=C/O
  CC(/C=C/O)NCBr   activation energy 59.4 ± 2.1 kcal/mol; reaction energy -5.3 ± 0.6 kcal/mol
  C/C=C(/Br)CO.C=N   activation energy 63.9 ± 0.6 kcal/mol; reaction energy 22.1 ± 0.6 kcal/mol
  CN[C@H](C)[C@H](Br)C=O   activation energy 66.6 ± 0.6 kcal/mol; reaction energy -4.6 ± 0.6 kcal/mol  ([1,3] hydrogen shift)
  C/C=N\C.O/C=C\Br   activation energy 75.1 ± 0.6 kcal/mol; reaction energy 20.6 ± 0.6 kcal/mol
  C[C@H]1N(C)[C@@]1(Br)CO   activation energy 82.7 ± 0.6 kcal/mol; reaction energy 11.2 ± 0.6 kcal/mol
  CN[C@H]1C[C@]1(Br)CO   activation energy 89.9 ± 2.1 kcal/mol; reaction energy 13.0 ± 0.6 kcal/mol

---

From C=P.CC#C/C=C\CCl
  CC1=C=CC(CCl)CP1   activation energy 12.3 ± 0.6 kcal/mol; reaction energy -25.8 ± 0.6 kcal/mol  ([4+2] cycloaddition)

---

From CC1(Cl)N=CC=C1Cl
  CC1=NC=CC1(Cl)Cl   activation energy 29.9 ± 0.6 kcal/mol; reaction energy 3.8 ± 0.6 kcal/mol  ([1,5] shift of a group)
  CC1(Cl)C=CN=C1Cl   activation energy 45.9 ± 0.6 kcal/mol; reaction energy 1.9 ± 0.6 kcal/mol  ([1,5] shift of a group)
  Cc1c(Cl)ccn1Cl   activation energy 49.9 ± 0.6 kcal/mol; reaction energy 15.1 ± 0.6 kcal/mol  ([1,5] shift of a group)
  Cn1ccc(Cl)c1Cl   activation energy 55.7 ± 0.6 kcal/mol; reaction energy -5.9 ± 0.6 kcal/mol  ([1,5] shift of a group)
  C=C1N=CC=C1Cl.Cl   activation energy 58.5 ± 2.1 kcal/mol; reaction energy 13.1 ± 0.6 kcal/mol  (loss of hydrogen chloride)
  C=C1NC=CC1(Cl)Cl   activation energy 66.9 ± 0.6 kcal/mol; reaction energy 8.1 ± 0.6 kcal/mol
  Cl[C@H]1C=CN2C[C@]12Cl   activation energy 76.5 ± 0.6 kcal/mol; reaction energy 24.6 ± 0.6 kcal/mol

---

From C#C/C=C/CCl.CCO
  CCO/C=C/C=C/CCl   activation energy 46.7 ± 0.7 kcal/mol; reaction energy -35.5 ± 0.6 kcal/mol  (addition)
  C#CCC(CCl)OCC   activation energy 50.7 ± 0.6 kcal/mol; reaction energy -16.1 ± 0.6 kcal/mol  (addition)
  CCOC=C=CCCCl   activation energy 55.0 ± 0.7 kcal/mol; reaction energy -17.0 ± 0.6 kcal/mol  (addition)